Calculated relative energies of isomers, kcal/mol (gas phase, electronic energies; best shapes found; machine-learned potential, ±0.7 kcal/mol)

CCC(=O)C(CC)CCCl < CC/C(O)=C(\CC)CCCl < C/C=C(\O)C(CC)CCCl
0.0, 11.2, 11.8